Isomers by computed energy, kcal/mol (gas phase, electronic energies; best shapes found; machine-learned potential, ±0.6 kcal/mol)

C/C(=C/S)NCC(N)=S  0
C[C@@]12NC[C@H](N)S[C@@H]1S2  4
C=C1NC[C@H](N)S[C@@H]1S  9
C=C(C=S)NCC(N)S  17
C[C@]1(NCC=N)S[C@@H]1S  21
C=C(NCC=N)C(S)S  24
CC1=[NH+]C[C@H](N)S[C@@H]1[S-]  27
C=C1NCC(N)[SH+]C1[S-]  51

CC1OCOC1=O  0
CC1=C(O)OCO1  28
CC(=C=O)OCO  39
CC1=[O+][CH-]OC1O  67

CC(C#C[SiH3])CCl  0
CC1(Cl)CC=C1[SiH3]  0
CC1(Cl)C=C([SiH3])C1  1
CC1(CCl)C=C1[SiH3]  22
CC(C=C=[SiH2])CCl  23

C/C(C=S)=C\N  0
CS/C=C/C=N  8
CSC=C=CN  27

BC(CCl)COC  0
BC(CCCl)OC  0
[BH3-]C(/C=[O+]\C)CCl  14

CC1(C)C=C(Br)CO1  0
CC1C=C(Br)COC1  1
C=C(Br)CC(C)C=O  2
CCC1C=C(Br)CO1  4
CC1COC/C1=C\Br  4
C=C(C)/C=C(/Br)CO  12